Computed reactions and their energies (gas phase, electronic energies; relative to separate molecules; closed-shell steps only; machine-learned potential, ±4 kJ/mol)

Reactions of CN(C)C1CC1.CSC1=COC1
  CS[C@H]1CO[C@@H]1C1(N(C)C)CC1   reaction energy -126 kJ/mol  (addition)